Loss of acetone, calculated (gas phase, no zero-point energy; products apart; closed-shell steps only; machine-learned potential, ±0.6 kcal/mol)

(barrier, reaction energy; kcal/mol)
CCN(PC)C(C)(C)O → CC(C)=O.CCNPC: 44.3, 7.5
C=C(C)O/C(C)=C/S → CC#CS.CC(C)=O: 56.4, 17.1
C=C(C)O/C(C)=C/S → C=C=CS.CC(C)=O: 60.6, 19.4
CCC(O)OC(C)(C)NN → CC(C)=O.CCC(O)NN: 73.0, 8.4
CCCC[SiH](O)OC(C)C → CC(C)=O.CCCC[SiH2]O: 73.2, 45.3